Isomers, calculated energies in kJ/mol (electronic energies, gas phase; best shapes found; from a machine-learned potential, ±2 kJ/mol)

C=NC(=O)CCNC  0
C=N/C(O)=C/CNC  32
C=NC1(O)CCN1C  60
C/N=C1/OC1CNC  133